Lowest calculated barriers found (gas phase, electronic energies; relative to separate molecules; ±0.8 kcal/mol)

**C=CCC1=CC(=O)NC1=O.Cl**
1. C=CCC1=CC(O)(Cl)NC1=O; Ea = 25.9 kcal/mol, reaction energy 4.9 kcal/mol  (addition)
2. C=CCC1(Cl)CC(=O)NC1=O; Ea = 41.4 kcal/mol, reaction energy -15.7 kcal/mol  (addition)
3. C=CC[C@@H]1C(=O)NC(=O)[C@H]1Cl; Ea = 48.7 kcal/mol, reaction energy -12.9 kcal/mol  (addition)